Computed reactant, transition state and product (electronic energies, gas phase; machine-learned potential, ±0.7 kcal/mol)

C=CN(C)C(=C)C(Cl)CC → C=C.C=CN(C)/C(C)=C\Cl (loss of ethylene)

24
reactant, positions in Å
C -0.586 3.302 0.941
C -0.088 2.438 0.045
N 0.291 1.128 0.295
C 0.316 0.699 1.677
C 0.268 0.218 -0.762
C -0.409 0.448 -1.902
C 1.051 -1.069 -0.667
Cl 2.714 -0.784 -0.035
C 0.397 -2.224 0.094
C -0.927 -2.639 -0.534
H -0.813 3.029 1.960
H -0.763 4.321 0.640
H 0.098 2.752 -0.972
H -0.690 0.518 2.066
H 0.914 -0.196 1.780
H 0.782 1.483 2.273
H -1.086 1.280 -2.012
H -0.284 -0.216 -2.742
H 1.206 -1.400 -1.690
H 0.251 -1.966 1.141
H 1.099 -3.058 0.069
H -1.659 -1.835 -0.490
H -1.335 -3.504 -0.013
H -0.795 -2.909 -1.582

24
transition state, 59.6 kcal/mol above the reactant
C -0.769 3.186 1.039
C -0.385 2.297 0.112
N 0.197 1.064 0.359
C 0.455 0.727 1.745
C 0.449 0.210 -0.706
C -0.550 0.011 -1.716
C 1.354 -0.868 -0.667
Cl 2.813 -0.807 0.304
C 0.355 -2.404 -0.046
C -0.905 -2.531 -0.666
H -0.678 3.014 2.099
H -1.178 4.128 0.713
H -0.485 2.531 -0.938
H -0.475 0.803 2.312
H 0.830 -0.283 1.824
H 1.185 1.411 2.181
H -1.389 0.699 -1.715
H -0.174 -0.189 -2.714
H 1.590 -1.260 -1.645
H 0.369 -2.185 1.015
H 1.131 -3.103 -0.332
H -0.971 -1.104 -1.368
H -1.803 -2.352 -0.090
H -1.014 -3.179 -1.524

24
product, 24.8 kcal/mol relative to the reactant
C -0.851 3.083 1.189
C -0.450 2.277 0.194
N 0.299 1.127 0.334
C 0.618 0.690 1.677
C 0.649 0.364 -0.782
C -0.369 0.239 -1.881
C 1.816 -0.284 -0.923
Cl 3.173 -0.145 0.135
C -0.139 -2.989 0.211
C -1.319 -3.112 -0.392
H -0.607 2.906 2.224
H -1.429 3.959 0.947
H -0.698 2.527 -0.827
H -0.294 0.698 2.276
H 1.010 -0.320 1.642
H 1.354 1.339 2.153
H -0.481 1.173 -2.432
H -0.058 -0.525 -2.588
H 1.984 -0.948 -1.753
H -0.056 -2.578 1.207
H 0.779 -3.293 -0.270
H -1.341 -0.032 -1.470
H -2.235 -2.808 0.093
H -1.405 -3.529 -1.386

Bond lengths, start to saddle to product (Å; atoms in order): C7-C9 1.53, 1.94, 3.52; C10-H22 1.09, 1.59, 3.26; C6-H22 2.96, 1.24, 1.09